Easiest reactions found, calculated (gas phase, electronic energies; machine-learned potential, ±0.5 kcal/mol)

{
 "reactant": "FC1C[SH+]1",
 "reactions_kcal_mol": [
  {
   "product": "CC(F)=[SH+]",
   "reaction_energy": -11,
   "barrier": 44
  },
  {
   "product": "C=[S+]CF",
   "reaction_energy": 2,
   "barrier": 50
  },
  {
   "product": "FCC=[SH+]",
   "reaction_energy": -3,
   "barrier": 51
  }
 ]
}